Computed barriers and reaction energies (electronic energies, gas phase; reactants and products apart; machine-learned potential)

OC1=[C:3](Cl)O[C@@H]2[C@H:2]([CH3:1])[C@H:4]12 → OC1=[CH:4][C@@H]([CH:2]=[CH2:1])O[C@@H:3]1Cl (rearrangement): broken C1–H5, C2–C4; formed C3–H5; reaction energy -13 ± 1 kcal/mol   barrier 42 ± 1 kcal/mol

C[C@H:1]1[C@H:2]2[O:3]C(Cl)=C(O)[C@@H:4]12 → C/[CH:1]=[CH:2]\[CH:4]=C(\O)C(Cl)=[O:3] (rearrangement): broken C1–C4, C2–O3; reaction energy -25 ± 1 kcal/mol   barrier 44 ± 1 kcal/mol

O/C([CH2:3][N:2]=[CH2:1])=[C:4](\O)Cl → OC(=[CH2:3])[CH:4](O)Cl.[CH:1]#[N:2] (loss of hydrogen cyanide): broken C1–H5, N2–C3; formed C4–H5; reaction energy +1 ± 1 kcal/mol   barrier 49 ± 1 kcal/mol

C=NC/C(O)=[C:1](/[OH:2])[Cl:3] → C=NCC(O)=[C:1]=[O:2].[ClH:3] (loss of hydrogen chloride): broken C1–Cl3, O2–H4; formed Cl3–H4; reaction energy +22 ± 1 kcal/mol   barrier 57 ± 1 kcal/mol

C=NC/[C:1](O)=C(\Cl)[OH:2] → C=NC[CH:1](O)C(Cl)=[O:2] (rearrangement): broken O2–H3; formed C1–H3; reaction energy -14 ± 1 kcal/mol   barrier 60 ± 1 kcal/mol

C(=[O:3])[OH:4].CC(C)(C)C[N:1]=[C:2]=O → CC(C)(C)C[NH:1][C:2](=O)[O:3]C=[O:4] (addition): broken O4–H5; formed N1–H5, C2–O3; reaction energy -13 ± 1 kcal/mol   barrier 10 ± 1 kcal/mol

C(=[O:3])[OH:4].CC(C)(C)CN=[C:1]=[O:2] → CC(C)(C)C/N=[C:1](/[OH:2])[O:3]C=[O:4] (addition): broken O4–H5; formed C1–O3, O2–H5; reaction energy +6 ± 1 kcal/mol   barrier 19 ± 1 kcal/mol

CC[N:1]=[C:2]=O.C[SH:3] → CC[NH:1][C:2](=O)[S:3]C (addition): broken S3–H4; formed N1–H4, C2–S3; reaction energy -21 ± 1 kcal/mol   barrier 32 ± 1 kcal/mol

CC[N:1]=[C:2]=O.S[CH3:3] → CC[NH:1][C:2](=O)[CH2:3]S (addition): broken C3–H4; formed N1–H4, C2–C3; reaction energy -19 ± 1 kcal/mol   barrier 68 ± 1 kcal/mol

C[O:3]C[S+:1]1C[CH:2]1C(F)(F)F → C[O+:3]1C[S:1]C[CH:2]1C(F)(F)F ([1,3] shift of a group): broken S1–C2; formed C2–O3; reaction energy -2 ± 1 kcal/mol   barrier 40 ± 1 kcal/mol

CO[CH2:3][S+:1]1C[CH:2]1C(F)(F)F → CO/[CH:3]=[S+:1]/C[CH2:2]C(F)(F)F (rearrangement): broken S1–C2, C3–H4; formed C2–H4; reaction energy -20 ± 1 kcal/mol   barrier 51 ± 1 kcal/mol

CO[CH2:3][S+:2]1C(C(F)(F)F)[CH2:1]1 → CO/[CH:3]=[S+:2]/C(C(F)(F)F)[CH3:1] (rearrangement): broken C1–S2, C3–H4; formed C1–H4; reaction energy -17 ± 1 kcal/mol   barrier 53 ± 1 kcal/mol

COC[S+:2]1[CH2:1][CH:3]1C(F)(F)F → COC/[S+:2]=[CH:1]/[CH2:3]C(F)(F)F (rearrangement): broken C1–H4, S2–C3; formed C3–H4; reaction energy -2 ± 1 kcal/mol   barrier 54 ± 1 kcal/mol

FC(F)(F)C1[CH2:1][S+:2]1CO[CH3:3] → FC(F)(F)C1[CH2:1][CH2:3]OC[SH+:2]1 (rearrangement): broken C1–S2, C3–H4; formed C1–C3, S2–H4; reaction energy -17 ± 1 kcal/mol   barrier 80 ± 2 kcal/mol

CC(Cl)(CN)[PH2:1].CSC[CH:2]=[S:3] → CSC[CH:2]1[PH2:1](C(C)(Cl)CN)[S:3]1 ([2+1] cycloaddition): formed P1–C2, P1–S3; reaction energy +1 ± 1 kcal/mol   barrier 13 ± 1 kcal/mol

CC(P)(Cl)C[NH2:1].CSC[CH:2]=[S:3] → CSC[CH2:2][S:3][NH:1]CC(C)(P)Cl (addition): broken N1–H4; formed N1–S3, H4–C2; reaction energy -11 ± 1 kcal/mol   barrier 47 ± 1 kcal/mol